Loss of acetic acid, calculated barrier (gas phase, electronic energies; ±0.5 kcal/mol)

barrier in kcal/mol
- CC(=O)OC(=O)C[SiH3] → CC(=O)O.O=C=C[SiH3]: 34
- C=C(C)CC(=O)OC(C)=O → C=C(C)C=C=O.CC(=O)O: 36
- CC(=O)OCC(=O)OC(C)=O → CC(=O)O.CC(=O)OC=C=O: 43
- C#CCCC(=O)OC(C)=O → C#CCC=C=O.CC(=O)O: 41
- CC(=O)OC(=O)Cc1ccncc1 → CC(=O)O.O=C=Cc1ccncc1: 39
- CC(=O)OC(=O)CS → CC(=O)O.O=C1CS1: 45
- CC(=O)OC(=O)CC(F)(F)F → CC(=O)O.O=C=CC(F)(F)F: 37
- CC(=O)OC(=O)CC(C)(C)C → CC(=O)O.CC(C)(C)C=C=O: 39
- COCCC(=O)OC(C)=O → CC(=O)O.COCC=C=O: 39
- CC(=O)OC(=O)CC1CC1 → CC(=O)O.O=C=CC1CC1: 38
- CC(=O)OC(=O)CC(N)=O → CC(=O)O.NC(=O)C=C=O: 34
- CC(=O)OC(=O)C[Si](C)(C)C → CC(=O)O.C[Si](C)(C)C=C=O: 36